[R]C1CO1 with bromide: computed barriers for 5 substituents R (gas phase, no zero-point energy; relative to the pair in contact; lowest routes found)

R = propynyl: CC#CC1CO1.[Br-] → CC#CC([O-])CBr

| R | barrier (kJ/mol) | reaction energy (kJ/mol) |
|---|---|---|
| phenoxy | 59 ± 3 | 15 ± 4 |
| methylthio | 70 ± 2 | 31 ± 2 |
| propynyl | 84 ± 2 | 73 ± 2 |
| methoxymethyl | 100 ± 2 | 92 ± 2 |
| amino | 101 ± 2 | 86 ± 2 |